Reactions found by calculation (electronic energies, gas phase; products apart; from a machine-learned potential, ±0.6 kcal/mol)

CC(=[O:1])[S:2][CH:3](CN)[CH3:4] → CC([OH:1])=[S:2].NC[CH:3]=[CH2:4] (fragmentation): broken S2–C3, C4–H5; formed O1–H5; barrier 53.0 kcal/mol; reaction energy 29.8 kcal/mol

CC(=[O:1])[S:2][CH:3](C)[CH2:4]N → C/[CH:3]=[CH:4]/N.CC([OH:1])=[S:2] (fragmentation): broken S2–C3, C4–H5; formed O1–H5; barrier 53.5 kcal/mol; reaction energy 23.6 kcal/mol

CC(=O)S[CH:1](C)[CH2:2][NH2:3] → CC(=O)S[C:1](C)=[CH2:2].[NH3:3] (loss of ammonia): broken C1–H4, C2–N3; formed N3–H4; barrier 68.8 kcal/mol; reaction energy 15.2 kcal/mol

CC(CN)SC([CH3:1])=[O:2] → CC(CN)SC(=[CH2:1])[OH:2] ([1,3] hydrogen shift): broken C1–H3; formed O2–H3; barrier 70.9 kcal/mol; reaction energy 21.4 kcal/mol

C[C:1](=O)[S:2][CH:3](CN)[CH3:4] → C[C:1](=O)[CH3:4].NC[CH:3]=[S:2] (loss of acetone): broken C1–S2, C3–C4; formed C1–C4; barrier 93.3 kcal/mol; reaction energy 30.1 kcal/mol

CC(=O)S[CH:1](C)[CH2:2][NH2:3] → CC(=O)S[CH2:1]C.[CH2:2]=[NH:3] (fragmentation): broken C1–C2, N3–H4; formed C1–H4; barrier 102.6 kcal/mol; reaction energy 22.8 kcal/mol


CC(=O)[C:1]1([F:2])[SH+:3][BH-:4]1[CH2:5]N → CC(=O)[C:1]([SH:3])([BH:4][F:2])[CH2:5]N (rearrangement): broken C1–F2, S3–B4, B4–C5; formed C1–C5, F2–B4; barrier 12.2 kcal/mol; reaction energy -42.8 kcal/mol

CC(=O)[C:1]1(F)[SH+:2][BH-:3]1CN → CC(=O)[CH:1](F)[B:3](CN)[SH:2] (rearrangement): broken C1–S2, B3–H4; formed C1–H4; barrier 31.6 kcal/mol; reaction energy -29.7 kcal/mol

C[C:1](C1(F)[SH+][BH-]1C[NH2:3])=[O:2] → C[C:1]1([OH:2])C2(F)[SH+][BH-]2C[NH:3]1 (rearrangement): broken N3–H4; formed C1–N3, O2–H4; barrier 32.9 kcal/mol; reaction energy -5.6 kcal/mol